Calculated reactions (electronic energies, gas phase; relative to separate molecules; closed-shell steps only; from a machine-learned potential)

Reactions of N[C@@H]1CN1[C@@H](F)SC#CF

| product | barrier (kcal/mol) |
|---|---|
| NC(F)C/N=C/SC#CF | 34 ± 1 |
| NC(CC(F)=C=S)/N=C/F | 47 ± 1 |
| NCC/N=C(/F)SC#CF | 49 ± 1 |
| NC(CC(F)=C=S)/N=C\F | 51 ± 1 |
| N=CCNC(F)SC#CF | 63 ± 1 |

Reactions of CC1(C)OCB1C=O

| product | barrier (kcal/mol) |
|---|---|
| CC1=[O+]C[BH-](C=O)C1 | 18 ± 1 |
| CC1(C)OCB2OC21 | 37 ± 1 |
| CC1(C)OCC2OB21 | 40 ± 1 |

Reactions of C#CN(CO)CCCO

| product | barrier (kcal/mol) |
|---|---|
| C=C=NCCCO.C=O | 38 ± 1 |
| C=C=NCO.C=CCO | 50 ± 1 |
| C#CNCCCO.C=O | 50 ± 1 |

Reactions of C/C=C1/CCC(C)O1

| product | barrier (kcal/mol) |
|---|---|
| C=CCCC(=O)CC | 55 ± 1 |

Reactions of C=C1NC=CC1(C)N

| product | barrier (kcal/mol) |
|---|---|
| C=C1N=CC=C1C.N | 50 ± 1 |
| C[C@@]12NC=C[C@]1(C)N2 | 59 ± 1 |
| C=C1N[C]CC1(C)N | 64 ± 1 |
| C[C@@]1(N)C=CN2C[C@H]21 | 72 ± 1 |

Reactions of C=CN(OC(C)=O)SS

| product | barrier (kcal/mol) |
|---|---|
| CC(=O)ON1C(C)S1=S | 25 ± 1 |
| CC(=O)OC/C=N/SS | 26 ± 1 |
| C=C=NSS.CC(=O)O | 41 ± 1 |
| C/C=[N+](\[O-])SS.C=C=O | 58 ± 1 |
| CC1(SS)OCC=NO1 | 61 ± 1 |

Reactions of CC(F)=C=S.N[C@@H]1[C@H]2NO[C@@H]12

| product | barrier (kcal/mol) |
|---|---|
| C/C(F)=C(\[S-])[NH2+][C@@H]1[C@H]2NO[C@H]21 | 2 ± 1 |

Reactions of CC[C@@]1(C)N=CC[C@H]1OC

| product | barrier (kcal/mol) |
|---|---|
| C=C.COC1CCN=C1C | 60 ± 1 |
| C.CCC1=NC=CC1OC | 78 ± 1 |

Reactions of COCC1(C(C)=O)SB1OC

| product | barrier (kcal/mol) |
|---|---|
| CO/C=C(/B(S)OC)C(C)=O | 49 ± 2 |
| COCC(=S)B(OC)C(C)=O | 57 ± 1 |
| COB1S[C@@]12COC[C@@]2(C)O | 80 ± 1 |
| C=C=O.COCC1SB1OC | 89 ± 1 |

Reactions of N=C1CC(F)C=N1

| product | barrier (kcal/mol) |
|---|---|
| F.N=C1C=CC=N1 | 60 ± 1 |
| N=C1C[C@@H]2[C@H](F)N12 | 68 ± 1 |
| N#CCC(F)C=N | 69 ± 1 |
| NC1=CC(F)C=N1 | 77 ± 1 |
| [C-]#[N+]C(=N)CCF | 81 ± 1 |
| F/C=C/N=C1\CN1 | 83 ± 1 |
| NC1=NC=C(F)C1 | 83 ± 1 |
| CC(F)/C=N\C#N | 95 ± 1 |

Reactions of NOC(=S)Cl.S=C1NC1Br

| product | barrier (kcal/mol) |
|---|---|
| Cl.NBr.O=C=S.S=C1C=N1 | 36 ± 1 |
| NC(Br)N[C]SCl.O=C=S | 46 ± 1 |
| NO.S=C(Cl)N1C(=S)C1Br | 49 ± 1 |

Reactions of CC(C)=NC1=COC1

| product | barrier (kcal/mol) |
|---|---|
| C=C(C=O)N=C(C)C | 28 ± 1 |
| CC1(C)N=C2COC21 | 55 ± 1 |